Calculated relative energies of isomers, kcal/mol (electronic energies, gas phase; best shapes found; from a machine-learned potential, ±0.6 kcal/mol)

C[C@@H]1CCC(=O)[C@@]1(N)Cl < C[C@@H]1CC[C@@](O)(Cl)C1=N < C[C@@H]1CC=C(O)[C@@]1(N)Cl < C[C@@H]1C[C@@H](Cl)[C@@H](O)C1=N < C=CCC/C(O)=C(/N)Cl
0.0, 6.9, 10.2, 10.7, 30.7

---

C[C@@H]1O[SiH2][C@@H](C)O1 < CC(=O)OC(C)[SiH3] < C=C(O)OC(C)[SiH3]
0.0, 17.0, 44.9

---

O=C(F)/C=C/F < O=C(F)/C=C\F < FC1(F)C=CO1 < FC1=CC(F)O1
0.0, 2.6, 32.0, 37.2

---

C/C(=C(/Cl)C=O)N(C)O < C/C(=C(\Cl)C=O)N(C)O < CC(=C=COCl)N(C)O
0.0, 0.7, 62.9